[1,5] hydrogen shift, calculated (gas phase, no zero-point energy; closed-shell steps only; from a machine-learned potential)

(barrier, reaction energy; kJ/mol)
- CC(=O)NC(C)=S → C=C([S-])/[NH+]=C(/C)O: 162 ± 2, 153 ± 2
- N#CC(=S)Cc1ccc(C#N)cc1 → N#CC(=S)C=C1C=CC(C#N)C=C1: 416 ± 4, 111 ± 4
- C#CCS(=O)[O-] → [C-]#CCS(=O)O: 138 ± 2, 115 ± 2
- C=NC1=CCN1 → C/N=C1\C=CN1: 361 ± 2, -11 ± 2
- [SiH3]CC(=S)c1cccs1 → [SiH2-]CC(=S)C1=[S+]C=CC1: 243 ± 9, 227 ± 9
- C/N=C1\CCC(Cl)=C1F → C=NC1=C(F)C(Cl)CC1: 385 ± 3, 19 ± 3